Isomers by computed energy, kcal/mol (gas phase, electronic energies; best shapes found; ±0.6 kcal/mol)

CC1=NC([SiH2]Cl)CC1 < CC1=NC([SiH3])(Cl)CC1 < C=C1CCC([SiH3])(Cl)N1 < C[C@H]1CC[C@]2(Cl)[SiH2]N12
0.0, 36.9, 41.1, 48.3

C[C@H]1CC[C@](C)(N)O1 < CN[C@@H]1CC[C@H](C)O1 < C[C@H]1CC[C@@H](C)NO1 < CC1CCC(C)[NH+]1[O-] < C=CCCC(C)ON
0.0, 12.0, 38.4, 51.4, 57.7